Computed reactions and their energies (gas phase, electronic energies; products apart; closed-shell steps only; from a machine-learned potential, ±2 kJ/mol)

**CON(C)C(=S)CNO**

| product | reaction energy (kJ/mol) |
|---|---|
| CON(C)C(=S)C=N.O | -99 |
| CON(C)/C(S)=C/NO | 63 |
| C=NC(=S)CNO.CO | -34 |

**CC(CC=O)P(C)C**

| product | reaction energy (kJ/mol) |
|---|---|
| CC(/C=C/O)P(C)C | 38 |
| C[C@H]1C[C@@H](C)OP1C | -77 |
| CCC(C=O)P(C)C | -6 |

**C=C/C=C(/C)SCO**

| product | reaction energy (kJ/mol) |
|---|---|
| C=CCC(C)=S.C=O | 87 |
| CC1(SCO)C=CC1 | 52 |
| CC(=S)/C=C\CCO | -7 |

**C/N=N/C1(NCO)CS1**

| product | reaction energy (kJ/mol) |
|---|---|
| C/N=N/C(CS)=N\CO | -1 |
| CN1CSC(NCO)=N1 | -96 |
| C/N=N/C1(N)CS1.C=O | 70 |
| C=N/N=C(/CS)NCO | -67 |
| C=NC1(/N=N/C)CS1.O | 70 |

**C=N/C(S)=C/C**

| product | reaction energy (kJ/mol) |
|---|---|
| C=[NH+]/C([S-])=C/C | 82 |

**CCC(=O)SN**

| product | reaction energy (kJ/mol) |
|---|---|
| C/C=C(/O)SN | 74 |
| C/C=C(\O)SN | 71 |
| C=C(OC)SN | 129 |